Computed reactions and barriers (gas phase, electronic energies; products apart; closed-shell steps only)

CC[C:1]1([CH3:2])CC[S:3]1>>CC[C:1](CC[SH:3])=[CH2:2]
broken C1–S3, C2–H4; formed S3–H4
activation energy 54.1 ± 2.1 kcal/mol; ΔE = 4.9 ± 0.5 kcal/mol

C[CH2:1][C:2]1(C)CC[S:3]1>>C/[CH:1]=[C:2](/C)CC[SH:3]
broken C1–H4, C2–S3; formed S3–H4
activation energy 54.3 ± 2.1 kcal/mol; ΔE = 2.8 ± 0.5 kcal/mol

CC[C:1]1(C)[CH2:2][CH2:3][S:4]1>>CC[C:1](C)=[CH2:2].[CH2:3]=[S:4]
broken C1–S4, C2–C3
activation energy 54.4 ± 2.1 kcal/mol; ΔE = 30.6 ± 0.5 kcal/mol

C[CH2:1][C:2]1(C)CC[S:3]1>>C/[CH:1]=[C:2](\C)CC[SH:3]
broken C1–H4, C2–S3; formed S3–H4
activation energy 56.9 ± 2.1 kcal/mol; ΔE = 3.8 ± 0.5 kcal/mol

CC[C:1]1(C)[CH2:2][CH2:3][S:4]1>>CC[C:1](C)=[S:4].[CH2:2]=[CH2:3]
broken C1–C2, C3–S4
activation energy 70.5 ± 0.5 kcal/mol; ΔE = 24.8 ± 0.5 kcal/mol

C[C:3]1([CH2:2][CH3:1])CC[S:4]1>>C[C:3]1([CH3:1])CC[S:4][CH2:2]1
broken C1–C2, C3–S4; formed C1–C3, C2–S4
activation energy 77.1 ± 0.5 kcal/mol; ΔE = -15.1 ± 0.5 kcal/mol

---

CO[C@@](C)(SCC=O)[C@H:1]([CH3:2])[Cl:3]>>COC(C)(SCC=O)[CH:1]=[CH2:2].[ClH:3]
broken C1–Cl3, C2–H4; formed Cl3–H4
activation energy 61.2 ± 0.8 kcal/mol; ΔE = 18.9 ± 0.8 kcal/mol

C[O:1][C@@:2](C)(SCC=O)[C@H:3](C)Cl>>C/[C:2](SCC=O)=[C:3](/C)Cl.C[OH:1]
broken O1–C2, C3–H4; formed O1–H4
activation energy 70.2 ± 0.8 kcal/mol; ΔE = 17.4 ± 0.8 kcal/mol

C[C@H](Cl)[C@@:3](C)([O:2][CH3:1])[S:4]CC=O>>CC(Cl)[C:3](C)=[O:2].O=CC[S:4][CH3:1]
broken C1–O2, C3–S4; formed C1–S4
activation energy 75.3 ± 0.8 kcal/mol; ΔE = -0.2 ± 0.8 kcal/mol

CO[C@@:1](S[CH2:3]C=O)([C@H](C)Cl)[CH3:2]>>CO/[C:1](=[S+]/[CH:3]=C/[O-])C(C)Cl.[CH4:2]
broken C1–C2, C3–H4; formed C2–H4
activation energy 87.3 ± 0.8 kcal/mol; ΔE = 45.3 ± 0.8 kcal/mol

---

C#C[C@@H:1]1[CH2:2][NH:3][C@:4]1(C)CCl>>C#C/[CH:1]=[C:4](\C)CCl.[CH2:2]=[NH:3]
broken C1–C2, N3–C4
activation energy 53.7 ± 2.1 kcal/mol; ΔE = 13.2 ± 0.7 kcal/mol

---

CCC(S[CH:3]=[O:4])[CH2:2]C(C)=[CH2:1]>>CC[C@H]1S[C@@H:3]([OH:4])[CH2:1]C(C)=[CH:2]1
broken C2–H5; formed C1–C3, O4–H5
activation energy 51.4 ± 0.7 kcal/mol; ΔE = -4.7 ± 0.7 kcal/mol

CC[CH:3]([CH2:2]C(C)=[CH2:1])[S:4][CH:5]=O>>CC([CH2:1][CH:5]=O)=[CH2:2].CC[CH:3]=[S:4]
broken C2–C3, S4–C5; formed C1–C5
activation energy 58.3 ± 0.7 kcal/mol; ΔE = 29.9 ± 0.7 kcal/mol

C=C(C)CC(CC)[S:1][CH:2]=O>>C=C(C)CC(CC)[SH:1].[O+]#[C-:2]
broken S1–C2, C2–H3; formed S1–H3
activation energy 61.7 ± 0.7 kcal/mol; ΔE = 6.8 ± 0.7 kcal/mol

CCC(CC(=[CH2:1])[CH3:2])S[CH:3]=[O:4]>>CCC1CC(=[CH2:2])[CH2:1][O:4][CH2:3]S1
broken C2–H5; formed C1–O4, C3–H5
activation energy 62.3 ± 0.7 kcal/mol; ΔE = 11.6 ± 0.7 kcal/mol

C=C(C)C[CH:1]([CH2:2]C)[S:3]C=O>>C=C(C)C/[CH:1]=[CH:2]\C.O=C[SH:3]
broken C1–S3, C2–H4; formed S3–H4
activation energy 69.2 ± 0.7 kcal/mol; ΔE = 26.6 ± 0.7 kcal/mol

C=C(C)C[CH:1](CC)[S:2][CH:3]=O>>C=C(C)C[CH2:1]CC.O=[C:3]=[S:2]
broken C1–S2, C3–H4; formed C1–H4
activation energy 78.2 ± 2.1 kcal/mol; ΔE = -9.2 ± 0.7 kcal/mol

---

CO[CH:1]1[CH2:2]C(C)=C[CH2:3][NH:4]1>>CC(C=[CH2:3])=[CH2:2].CO[CH:1]=[NH:4]
broken C1–C2, C3–N4
activation energy 61.9 ± 0.7 kcal/mol; ΔE = 23.3 ± 0.6 kcal/mol

CC1=CC[NH:4][CH:3]([O:2][CH3:1])C1>>C/C(=C/C[NH:4][CH3:1])C[CH:3]=[O:2]
broken C1–O2, C3–N4; formed C1–N4
activation energy 73.9 ± 0.6 kcal/mol; ΔE = 8.2 ± 0.6 kcal/mol

CC1=[CH:5]CN[CH:3]([O:2][CH3:1])[CH2:4]1>>CC(=[CH2:4])[CH:5](CN[CH:3]=[O:2])[CH3:1]
broken C1–O2, C3–C4; formed C1–C5
activation energy 96.8 ± 0.6 kcal/mol; ΔE = -15.6 ± 0.6 kcal/mol

---

CCC[N:1]([SiH2]C)[CH2:2][CH3:3]>>CCC[NH:1][SiH2]C.[CH2:2]=[CH2:3]
broken N1–C2, C3–H4; formed N1–H4
activation energy 72.7 ± 0.6 kcal/mol; ΔE = 19.4 ± 0.6 kcal/mol

CC[N:3]([SiH2]C)[CH2:2][CH2:1]C>>CC[NH:3][SiH2]C.C[CH:1]=[CH2:2]
broken C1–H4, C2–N3; formed N3–H4
activation energy 75.8 ± 0.6 kcal/mol; ΔE = 16.9 ± 0.6 kcal/mol

CCN(CC[CH3:1])[SiH2:2][CH3:3]>>CCN1CC[CH2:1][SiH2:2]1.[CH4:3]
broken C1–H4, Si2–C3; formed C1–Si2, C3–H4
activation energy 77.5 ± 0.6 kcal/mol; ΔE = 6.1 ± 0.6 kcal/mol

CCC[N:1]([CH2:2]C)[SiH2:3]C>>CCC/[N:1]=[CH:2]/C.C[SiH3:3]
broken N1–Si3, C2–H4; formed Si3–H4
activation energy 80.7 ± 0.6 kcal/mol; ΔE = 33.0 ± 0.6 kcal/mol

CC[N:3]([SiH2]C)[CH2:2][CH2:1]C>>CC[N:3]([SiH2]C)[CH:1](C)[CH3:2]
broken C1–H4, C2–N3; formed C1–N3, C2–H4
activation energy 109.1 ± 0.6 kcal/mol; ΔE = -0.7 ± 0.6 kcal/mol

CCC[N:1]([CH2:2]C)[SiH2:3]C>>CCC[NH:1][SiH:3](C)[CH2:2]C
broken N1–C2, Si3–H4; formed N1–H4, C2–Si3
activation energy 113.0 ± 2.1 kcal/mol; ΔE = -14.6 ± 0.6 kcal/mol

---

CCC(CC)(N(C)[OH:3])[N:1]=[S:2]>>CCC1(CC)N(C)[O:3][S:2][NH:1]1
broken O3–H4; formed N1–H4, S2–O3
activation energy 40.2 ± 2.2 kcal/mol; ΔE = -17.6 ± 2.1 kcal/mol

CC[C:2](N=S)([CH2:1]C)[N:3](C)[OH:4]>>CC[C:2](N=S)([N:3](C)[CH2:1]C)[OH:4]
broken C1–C2, N3–O4; formed C1–N3, C2–O4
activation energy 80.5 ± 2.1 kcal/mol; ΔE = -33.9 ± 2.1 kcal/mol

---

C=C(C)[C:1](OC)([CH3:2])[F:3]>>C=C(C)[C:1](OC)=[CH2:2].[FH:3]
broken C1–F3, C2–H4; formed F3–H4
activation energy 48.9 ± 0.6 kcal/mol; ΔE = 16.8 ± 0.6 kcal/mol

CC(=[CH2:1])[C:2](C)(F)[O:3][CH3:4]>>CC([CH3:1])=[C:2](C)F.[O:3]=[CH2:4]
broken C2–O3, C4–H5; formed C1–H5
activation energy 54.0 ± 0.6 kcal/mol; ΔE = 17.3 ± 0.6 kcal/mol

C=C(C)[C:1](F)([CH3:2])[O:3]C>>C=C(C)[C:1](F)=[CH2:2].C[OH:3]
broken C1–O3, C2–H4; formed O3–H4
activation energy 77.5 ± 0.6 kcal/mol; ΔE = 23.6 ± 0.6 kcal/mol

CC(F)(O[CH3:3])[C:2](C)=[CH2:1]>>CC1(F)O[CH2:3][C:2]1(C)[CH3:1]
broken C3–H4; formed C1–H4, C2–C3
activation energy 98.2 ± 0.6 kcal/mol; ΔE = -4.2 ± 0.6 kcal/mol

---

CN=[C:1]=C(F)[CH:2](C)[Cl:3]>>C/N=[C:1](/C(F)=[CH:2]/C)[Cl:3]
broken C2–Cl3; formed C1–Cl3
activation energy 23.5 ± 0.6 kcal/mol; ΔE = -20.2 ± 0.6 kcal/mol

CN=[C:1]=C(F)[CH:2](C)[Cl:3]>>C/N=[C:1](/C(F)=[CH:2]\C)[Cl:3]
broken C2–Cl3; formed C1–Cl3
activation energy 26.7 ± 0.6 kcal/mol; ΔE = -17.4 ± 0.6 kcal/mol

CN=C=C(F)[CH:1]([CH3:2])[Cl:3]>>CN=C=C(F)[CH2:1][CH2:2][Cl:3]
broken C1–Cl3, C2–H4; formed C1–H4, C2–Cl3
activation energy 69.9 ± 0.6 kcal/mol; ΔE = 0.8 ± 0.6 kcal/mol

C[N:1]=C=[C:2](F)[CH:3](Cl)[CH3:4]>>C[NH:1]C#[C:2]F.Cl[CH:3]=[CH2:4]
broken C2–C3, C4–H5; formed N1–H5
activation energy 72.1 ± 0.6 kcal/mol; ΔE = 54.5 ± 0.6 kcal/mol

CN=C=[C:1]([F:2])[CH:3](C)Cl>>CN=C=[C:1]=[C:3](C)Cl.[FH:2]
broken C1–F2, C3–H4; formed F2–H4
activation energy 74.4 ± 0.6 kcal/mol; ΔE = 14.6 ± 0.6 kcal/mol

CC(Cl)[C:2](=C=N[CH3:1])[F:3]>>CC(Cl)[C:2]#CN=[CH2:1].[FH:3]
broken C1–H4, C2–F3; formed F3–H4
activation energy 82.8 ± 0.7 kcal/mol; ΔE = 16.1 ± 0.6 kcal/mol

---

CC1=[C:4](C)[N:3]1[O:2][CH3:1]>>CC1=[N:3][CH:4]1C.[CH2:1]=[O:2]
broken C1–H5, O2–N3; formed C4–H5
activation energy 16.4 ± 0.5 kcal/mol; ΔE = -36.2 ± 0.5 kcal/mol

CC1=[C:3](C)[N:2]1[O:1]C>>CC1=[N:2][C:3]1(C)[O:1]C
broken O1–N2; formed O1–C3
activation energy 20.8 ± 0.5 kcal/mol; ΔE = -52.2 ± 0.5 kcal/mol

---

CCC(=[C:1]=NN)[O:2][CH:3](C)[CH3:4]>>CCC(/[CH:1]=N\N)=[O:2].C[CH:3]=[CH2:4]
broken O2–C3, C4–H5; formed C1–H5
activation energy 45.7 ± 0.7 kcal/mol; ΔE = -11.5 ± 0.7 kcal/mol

CC[C:1](=C=N[NH2:2])[O:3]C(C)C>>CC(C)[OH:3].CC[C:1]#CN=[NH:2]
broken C1–O3, N2–H4; formed O3–H4
activation energy 59.9 ± 0.7 kcal/mol; ΔE = 28.0 ± 0.7 kcal/mol

CCC(=[C:1]=NN)[O:2][CH:3](C)C>>CCC(/[C:1](=N\N)[CH:3](C)C)=[O:2]
broken O2–C3; formed C1–C3
activation energy 62.9 ± 0.7 kcal/mol; ΔE = -36.2 ± 0.7 kcal/mol

CC(C)O[C:3](=C=[N:4]N)[CH2:2][CH3:1]>>CC(C)O[C:3]#C[NH:4]N.[CH2:1]=[CH2:2]
broken C1–H5, C2–C3; formed N4–H5
activation energy 68.5 ± 0.7 kcal/mol; ΔE = 50.2 ± 0.7 kcal/mol

---

C#C[CH:1]1[O:2][C:3](=O)[C:4]1=C>>C#C[CH:1]=[C:4]=C.O=[C:3]=[O:2]
broken C1–O2, C3–C4
activation energy 45.4 ± 0.3 kcal/mol; ΔE = -7.3 ± 0.4 kcal/mol

O=C1O[CH:2](C#[CH:1])[C:3]1=[CH2:4]>>O=C(O[CH:2]=C=[CH2:1])[C:3]#[CH:4]
broken C2–C3, C4–H5; formed C1–H5
activation energy 63.8 ± 0.3 kcal/mol; ΔE = 18.8 ± 0.3 kcal/mol

C=[C:4]1C(=[O:3])O[CH:2]1C#[CH:1]>>C=[C:4]=C1O[CH:2]=C=[CH:1][O:3]1
broken C2–C4; formed C1–O3
activation energy 88.9 ± 0.4 kcal/mol; ΔE = 61.4 ± 0.3 kcal/mol